Calculated reactions, lowest barriers found (gas phase, no zero-point energy; relative to separate molecules; products apart, ions in contact; closed-shell steps only)

From C[Si](C)(C)N(CN)C(=O)O

| product | barrier (kJ/mol) | reaction energy (kJ/mol) | kind |
|---|---|---|---|
| C[Si](C)(C)O/C(O)=N/CN | 120 ± 3 | 28 ± 3 | [1,3] shift of a group |
| C=N.C[Si](C)(C)N=C(O)O | 169 ± 3 | 163 ± 3 |  |
| C[Si](C)(C)NCN.O=C=O | 191 ± 3 | 29 ± 3 | loss of carbon dioxide |
| C[Si](C)(C)O.NCN=C=O | 198 ± 3 | 60 ± 3 |  |

* * *

From CC(=O)CN(C)C(=O)O

| product | barrier (kJ/mol) | reaction energy (kJ/mol) | kind |
|---|---|---|---|
| CNCC(C)=O.O=C=O | 189 ± 3 | 24 ± 3 | loss of carbon dioxide |
| CN1CC(C)(O)OC1=O | 209 ± 3 | -12 ± 3 |  |
| C=C1CN(C)C(O)(O)O1 | 229 ± 3 | 108 ± 3 |  |
| C=C(O)CN(C)C(=O)O | 292 ± 3 | 36 ± 3 | [1,3] hydrogen shift |
| COC1(C)CN=C(O)O1 | 358 ± 3 | 83 ± 3 |  |

* * *

From C=C1O[C@](F)([C@](N)(F)Cl)[C@H]1C

| product | barrier (kJ/mol) | reaction energy (kJ/mol) | kind |
|---|---|---|---|
| C=C1O[C@](F)(C(=N)F)[C@H]1C.Cl | 158 ± 3 | 59 ± 3 | loss of hydrogen chloride |
| C=C1O[C@](F)(C(=N)Cl)[C@H]1C.F | 201 ± 3 | 53 ± 3 | loss of hydrogen fluoride |
| C[C@H]1[C@]2(C)N[C@@](F)(Cl)[C@@]1(F)O2 | 266 ± 3 | 2 ± 3 |  |
| C[C@H]1C(=O)C[C@]1(F)[C@](N)(F)Cl | 266 ± 9 | -50 ± 3 | [1,3] shift of a group |
| C=C=CC.NC(F)(Cl)C(=O)F | 279 ± 3 | 85 ± 3 | retro-[2+2] cycloaddition |

* * *

From C=C1C(=O)C1=O.O=C=C1C2=CC12

| product | barrier (kJ/mol) | reaction energy (kJ/mol) | kind |
|---|---|---|---|
| O=C1C(=O)C12C[C@H]1C3=C(C2=O)[C@H]31 | -19 ± 2 | -136 ± 2 | [4+2] cycloaddition |

* * *

From CC[BH-]1SC12NOC2=[N+](C)C

| product | barrier (kJ/mol) | reaction energy (kJ/mol) | kind |
|---|---|---|---|
| CC[BH-]1[S+]2NC12C(=O)N(C)C | 50 ± 3 | -140 ± 3 | [1,4] shift of a group |
| CC[BH-]1NOC(=[N+](C)C)C1=S | 139 ± 3 | -22 ± 3 |  |

* * *

From C=CC(=C=O)OC=O

| product | barrier (kJ/mol) | reaction energy (kJ/mol) | kind |
|---|---|---|---|
| C=CC(=O)C=O.[C-]#[O+] | 216 ± 1 | -19 ± 1 | loss of carbon monoxide |
| O=C1OC2CC=C1O2 | 234 ± 1 | 137 ± 1 |  |
| [CH]OC(=O)C(=O)C=C | 251 ± 1 | 226 ± 1 | [2,3] sigmatropic shift |
| C/C=C1\OC(=O)C1=O | 302 ± 8 | -38 ± 1 |  |
| O=C=C=CCOC=O | 312 ± 8 | 36 ± 1 | [3,3] sigmatropic shift |
| C=CC=C=O.O=C=O | 375 ± 9 | -115 ± 1 | loss of carbon dioxide |

* * *

From NS[C@H](CO)[C@H](N)Cl

| product | barrier (kJ/mol) | reaction energy (kJ/mol) | kind |
|---|---|---|---|
| NSC(C=[NH2+])CO.[Cl-] | 72 ± 2 | 40 ± 2 | dissociation |
| C=O.NSCC(N)Cl | 351 ± 2 | 78 ± 2 | loss of formaldehyde |
| N=CCl.NSCCO | 453 ± 2 | 87 ± 2 |  |

* * *

From CC(CBr)C(=O)CN

| product | barrier (kJ/mol) | reaction energy (kJ/mol) | kind |
|---|---|---|---|
| Br.C=C(C)C(=O)CN | 242 ± 3 | 80 ± 2 | loss of hydrogen bromide |
| C[C@H](CBr)[C@@]1(O)CN1 | 258 ± 2 | 88 ± 2 |  |
| CC(CBr)/C(O)=C\N | 288 ± 2 | 46 ± 2 | [1,3] hydrogen shift |
| CC(Br)CC(=O)CN | 297 ± 2 | -4 ± 2 |  |
| C=N.CCCBr.[C-]#[O+] | 356 ± 2 | 121 ± 2 |  |

* * *

From CC(N)C#CSN

| product | barrier (kJ/mol) | reaction energy (kJ/mol) | kind |
|---|---|---|---|
| CC(N)=C=C=S.N | 213 ± 2 | -40 ± 2 | loss of ammonia |
| CC1[C-]=C(SN)[NH2+]1 | 227 ± 2 | 220 ± 2 | ring closure (ring of 4) |
| CC(N)/C=[C-]/[S+]=N | 285 ± 2 | 88 ± 2 | [1,4] hydrogen shift |
| C#CSN.CC=N | 295 ± 2 | 98 ± 2 |  |
| C=CC#CSN.N | 300 ± 2 | 60 ± 2 | loss of ammonia |

* * *

From CS(=O)NC(=O)O

| product | barrier (kJ/mol) | reaction energy (kJ/mol) | kind |
|---|---|---|---|
| C[S+](O)NC(=O)[O-] | 97 ± 2 | 91 ± 2 | [1,5] hydrogen shift |
| C[S+](O)/N=C(\[O-])O | 152 ± 2 | 60 ± 2 | [1,3] hydrogen shift |
| C=S=O.N=C(O)O | 179 ± 2 | 120 ± 2 |  |
| CS(=O)N=C(O)O | 199 ± 2 | 25 ± 2 | [1,3] hydrogen shift |
| [CH2-][S+](O)NC(=O)O | 220 ± 2 | 129 ± 2 | [1,3] hydrogen shift |
| CS(=N)OC(=O)O | 224 ± 2 | 78 ± 2 | [1,3] shift of a group |

* * *

From C/C=N\N=S.C=C=NCCN

| product | barrier (kJ/mol) | reaction energy (kJ/mol) | kind |
|---|---|---|---|
| CC1C/C(=N/CCN)SN=N1 | 66 ± 4 | -252 ± 3 | [4+2] cycloaddition |
| C=C/N=N/[S-].C=C=[NH+]CCN | 107 ± 3 | 85 ± 3 | hydrogen transfer between molecules |

* * *

From CSC(O)C#CCS

| product | barrier (kJ/mol) | reaction energy (kJ/mol) | kind |
|---|---|---|---|
| C=S.OC=C=CCS | 174 ± 2 | 106 ± 2 |  |
| CSC(=C=CO)CS | 203 ± 2 | -16 ± 2 | [1,3] shift of a group |
| CS.O=CC#CCS | 210 ± 2 | 62 ± 2 | loss of methanethiol |
| CSC(O)/C=C1\CS1 | 260 ± 2 | -48 ± 2 |  |
| C=C=C=C(O)SC.S | 281 ± 2 | 85 ± 2 | loss of hydrogen sulfide |